Isomers, calculated energies in eV (gas phase, electronic energies; best shapes found)

| isomer | energy |
|---|---|
| CS[C@@H]1[C@@H](C)CO[C@H]1CP | 0.00 |
| CS/C(=C\CP)C(C)CO | 0.43 ± 0.03 |
| CS[C@@H](/C=C/P)[C@@H](C)CO | 0.48 ± 0.03 |

| isomer | energy |
|---|---|
| O=C=NC(Cl)CCl | 0.00 |
| O=C=NCC(Cl)Cl | 0.05 ± 0.02 |
| C/C(Cl)=N/C(=O)Cl | 0.06 ± 0.02 |
| O=C(Cl)/N=C/CCl | 0.45 ± 0.02 |
| ClC1=NCC(Cl)O1 | 0.51 ± 0.02 |
| ClC1=NC(Cl)CO1 | 0.54 ± 0.02 |
| O=C(Cl)N1CC1Cl | 1.04 ± 0.02 |
| O/C(Cl)=[N+]1\[CH-]C1Cl | 3.92 ± 0.02 |

| isomer | energy |
|---|---|
| CN(CON=O)N=O | 0.00 |
| CN(C[N+](=O)[O-])N=O | 0.03 ± 0.02 |
| O=NN1CON(O)C1 | 0.42 ± 0.02 |
| CN(/C=[N+](\[O-])O)N=O | 0.65 ± 0.02 |

| isomer | energy |
|---|---|
| CCCC(=O)C(F)(OC)OC | 0.00 |
| CC/C=C(/O)C(F)(OC)OC | 0.42 ± 0.03 |
| COC(F)(OC)C(O)C1CC1 | 0.77 ± 0.03 |

| isomer | energy |
|---|---|
| FC(=C=NS)C1C=C1 | 0.00 |
| FC=C=[N+]([S-])C1C=C1 | 0.80 ± 0.03 |
| FC#CN(S)C1C=C1 | 1.38 ± 0.03 |

| isomer | energy |
|---|---|
| N#CC(=O)COC=S | 0.00 |
| N#CC(O)(C=O)C=S | 0.19 ± 0.02 |
| N#C/C(O)=C\OC=S | 0.32 ± 0.02 |
| O=CC(O)=C=NC=S | 1.24 ± 0.02 |
| [NH+]#C/C([O-])=C\OC=S | 2.29 ± 0.02 |

| isomer | energy |
|---|---|
| O=C1OC[C@]23C[C@H]2[C@H]13 | 0.00 |
| C=C(C=C=C=O)CO | 0.49 ± 0.01 |
| C=CC(=C=C=O)CO | 0.50 ± 0.01 |
| O=C=C1[C@H]2C[C@@]12CO | 1.73 ± 0.01 |

| isomer | energy |
|---|---|
| O=CC[C@H](F)[C@@H]1S[C@H]1Br | 0.00 |
| O=CC[C@H](F)[C@@H](Br)C=S | 0.09 ± 0.03 |
| O=CC/C(F)=C/C(S)Br | 0.10 ± 0.03 |
| O=CCC(F)/C=C(\S)Br | 0.15 ± 0.03 |
| O=CCC(F)C1[CH-][S+]1Br | 1.60 ± 0.03 |

| isomer | energy |
|---|---|
| CC(CNS)CSBO | 0.00 |
| CC(CS)CNSBO | 0.07 ± 0.03 |
| CC(BO)(CS)CNS | 0.68 ± 0.03 |

| isomer | energy |
|---|---|
| C=C(N)C1=NCCN1 | 0.00 |
| C=C/N=C(\N)C(=C)N | 0.45 ± 0.02 |
| C=C(N)C(=N)/N=C/C | 0.54 ± 0.02 |
| CC(=N)C(=N)N1CC1 | 1.26 ± 0.02 |
| C=C(N)C(=N)N1CC1 | 1.32 ± 0.02 |
| CC1(N)N=C1N1CC1 | 2.38 ± 0.03 |
| NC1=C(N2CC2)NC1 | 2.52 ± 0.02 |
| C=C(N)[C-](N)[N+]1=CC1 | 3.33 ± 0.02 |